Lowest calculated barriers found (gas phase, electronic energies; products apart; ±2 kJ/mol)

reaction, reaction energy, barrier (kJ/mol)
C=C(N)OC(F)[SiH3] >> C=C(N)OC[SiH2]F  -192  139
C=C(N)OC(F)[SiH3] >> N[C@H]1C[SiH2][C@@H](F)O1  -92  174
C=C(N)OC(F)[SiH3] >> C=C1N[SiH2]C(F)O1.[H][H]  -6  228
C=C(N)OC(F)[SiH3] >> CC(=N)OC(F)[SiH3]  -43  246
C=C(N)OC(F)[SiH3] >> C=C(N)OC=[SiH2].F  142  254
C=C(N)OC(F)[SiH3] >> C=C=N.OC(F)[SiH3]  102  269
C=C(N)OC(F)[SiH3] >> C=C(N)F.O=C[SiH3]  68  275
SC1=CCC=CN1 >> [S-]C1=CCC=C[NH2+]1  102  162
SC1=CCC=CN1 >> S=C1NC[C@H]2C[C@@H]12  -19  282
SC1=CCC=CN1 >> [SH2+]C1=CCC=C[N-]1  266  284
SC1=CCC=CN1 >> SC1=NC[C@H]2C[C@@H]12  27  296
SC1=CCC=CN1 >> S[C@H]1N=C[C@H]2C[C@H]21  49  316